Lowest calculated barriers found (gas phase, electronic energies; reactants and products apart; closed-shell steps only; from a machine-learned potential, ±3 kJ/mol)

Start: CCS[C@@H](OC)[C@H](Cl)[C@H](C)F

| product | barrier (kJ/mol) | reaction energy (kJ/mol) | kind |
|---|---|---|---|
| CCS.CO/C=C(\Cl)C(C)F | 255 | 92 |  |
| C=C[C@@H](Cl)[C@H](OC)SCC.F | 266 | 68 | loss of hydrogen fluoride |
| CCS/C(=C\C(C)F)OC.Cl | 281 | 56 | loss of hydrogen chloride |
| CCOC.C[C@H](F)[C@@H](Cl)C=S | 324 | 98 |  |

Start: C=CCN/C(C)=C/N

| product | barrier (kJ/mol) | reaction energy (kJ/mol) | kind |
|---|---|---|---|
| C=CCC(N)C(C)=N | 122 | -49 | [3,3] sigmatropic shift |
| C=C1NC[C@@H](C)[C@H]1N | 194 | -83 |  |
| C=CCNC(C)[C]N | 256 | 134 | [1,2] hydrogen shift |
| CC1=NC[C@@H](C)[C@H]1N | 273 | -114 |  |
| CC1CN/C(=C/N)C1 | 377 | -78 |  |
| CC1=C(N)C(C)CN1 | 378 | -92 |  |

Start: CP/C(C)=C1/SCCC1=O

| product | barrier (kJ/mol) | reaction energy (kJ/mol) | kind |
|---|---|---|---|
| C/P=C(/C)C1=C(O)CCS1 | 130 | 44 | [1,5] hydrogen shift |
| C[C@@H]1P(C)[C@]12SCCC2=O | 179 | -6 |  |
| CC1C2=C(CCS2)OP1C | 183 | -50 |  |

Start: C=C(C(C)C)N(C)CN

| product | barrier (kJ/mol) | reaction energy (kJ/mol) | kind |
|---|---|---|---|
| C/N=C(/C)C(C)C.C=N | 192 | 70 |  |
| C/N=C(\C)C(C)C.C=N | 203 | 65 |  |
| C=C(NC)C(C)C.C=N | 245 | 78 |  |
| CC(C)C1CNCN1C | 369 | -27 |  |

Start: O=COC(O)Cl.SC1=C(Cl)OC1

| product | barrier (kJ/mol) | reaction energy (kJ/mol) | kind |
|---|---|---|---|
| O=CSC1=C(Cl)OC1.OC(O)Cl | 187 | 7 |  |
| O[C@@H](Cl)OCO[C@]1(Cl)OC=C1S | 239 | 6 | addition |

Start: C/C=N\C(F)(OC)OC(C)=O

| product | barrier (kJ/mol) | reaction energy (kJ/mol) | kind |
|---|---|---|---|
| CO/C(F)=N/C(C)OC(C)=O | 114 | -33 | [3,3] sigmatropic shift |
| C/C=N/C(C)=O.COC(=O)F | 120 | -8 |  |
| C=C/N=C(/OC)OC(C)=O.F | 191 | 43 | loss of hydrogen fluoride |
| C/C=N\C(=O)F.COC(C)=O | 299 | -18 |  |